Easiest reactions found, calculated (gas phase, electronic energies; products apart; closed-shell steps only; ±2 kJ/mol)

Start: C=CC(=O)OCF
1. C=CC(=O)F.C=O; Ea = 242 kJ/mol   energy change 80 kJ/mol
2. CC=C=O.O=CF; Ea = 251 kJ/mol   energy change 72 kJ/mol
3. C=O.O=C=CCF; Ea = 255 kJ/mol   energy change 160 kJ/mol
4. FCOC1=CCO1; Ea = 268 kJ/mol   energy change 175 kJ/mol
5. O=C=CCOCF; Ea = 287 kJ/mol   energy change 87 kJ/mol
6. C=C=C(O)OCF; Ea = 333 kJ/mol   energy change 184 kJ/mol
7. C=C[C]O.O=CF; Ea = 405 kJ/mol   energy change 277 kJ/mol